Calculated relative energies of isomers, eV (electronic energies, gas phase; best shapes found; machine-learned potential, ±0.03 eV)

isomer,energy
CC(CCN(C)C)N[N+](=O)[O-],0.00
CC(CCN(C)C)/N=[N+](\[O-])O,0.40
CC(CC[N+](C)(C)[O-])NN=O,0.95

isomer,energy
C=C(C)[C@]1(S)CCO[C@@H]1C,0.00
C=C[C@@](S)(C(=C)C)[C@@H](C)O,0.45
C=C[C@]1(S)[C@H](O)CC1(C)C,0.48
C=C[C@]1(S)[C@@H](C)OC1(C)C,0.50